Calculated reactions (gas phase, electronic energies; reactants and products apart; closed-shell steps only; machine-learned potential)

reactant: COC(=O)C[SH:3].O=CS[CH:1]=[S:2]
product: COC(=O)C[S:3][CH:1](SC=O)[SH:2]
bonds: broken S3–H4; formed C1–S3, S2–H4
reaction energy: -17 ± 1 kcal/mol
barrier: 23 ± 1 kcal/mol

reactant: COC(=O)C[SH:3].O=C[S:1][CH:2]=S
product: COC(=O)C[S:3][CH:2]=S.O=C[SH:1]
bonds: broken S1–C2, S3–H4; formed S1–H4, C2–S3
reaction energy: -6 ± 1 kcal/mol
barrier: 32 ± 1 kcal/mol

reactant: COC(=O)C[SH:3].O=[CH:1][S:2]C=S
product: COC(=O)C[S:3][CH:1]=O.S=C[SH:2]
bonds: broken C1–S2, S3–H4; formed C1–S3, S2–H4
reaction energy: -5 ± 1 kcal/mol
barrier: 35 ± 1 kcal/mol

reactant: COC(=O)C[SH:3].S=CS[CH:2]=[O:1]
product: COC(=O)C[S:3][CH:2](SC=S)[OH:1]
bonds: broken S3–H4; formed O1–H4, C2–S3
reaction energy: -10 ± 1 kcal/mol
barrier: 36 ± 1 kcal/mol

reactant: COC(=O)[CH2:3]S.O=CS[CH:1]=[S:2]
product: COC(=O)[C@H:3](S)[C@@H:1](SC=O)[SH:2]
bonds: broken C3–H4; formed C1–C3, S2–H4
reaction energy: -22 ± 1 kcal/mol
barrier: 58 ± 1 kcal/mol


reactant: C[CH:1](CS)[S:2][CH2:3]C=[O:4]
product: C(=[CH2:3])[OH:4].C[C:1](CS)=[S:2]
bonds: broken C1–H5, S2–C3; formed O4–H5
reaction energy: +25 ± 1 kcal/mol
barrier: 46 ± 1 kcal/mol

reactant: CC(CS)S[CH2:1]C=[O:2]
product: CC(CS)S/[CH:1]=C/[OH:2]
bonds: broken C1–H3; formed O2–H3
reaction energy: +8 ± 1 kcal/mol
barrier: 69 ± 1 kcal/mol

reactant: C[CH:1](SCC=O)[CH2:2][SH:3]
product: C[C:1](SCC=O)=[CH2:2].[SH2:3]
bonds: broken C1–H4, C2–S3; formed S3–H4
reaction energy: +18 ± 1 kcal/mol
barrier: 74 ± 1 kcal/mol

reactant: O=CC[S:3][CH:2](CS)[CH3:1]
product: O=CC[SH:3].SC[CH:2]=[CH2:1]
bonds: broken C1–H4, C2–S3; formed S3–H4
reaction energy: +25 ± 1 kcal/mol
barrier: 76 ± 1 kcal/mol

reactant: O=[CH:3][CH2:2]SC(CS)[CH3:1]
product: O=[CH:3][CH2:1]C(CS)S[CH3:2]
bonds: broken C1–H4, C2–C3; formed C1–C3, C2–H4
reaction energy: +1 ± 1 kcal/mol
barrier: 90 ± 1 kcal/mol


reactant: CC[C:1](C[BH:3]SC)=[O:2]
product: CC[CH:1]1C[B:3](SC)[O:2]1
bonds: broken B3–H4; formed C1–H4, O2–B3
reaction energy: -21 ± 1 kcal/mol
barrier: 46 ± 1 kcal/mol

reactant: CCC(=[O:1])[CH2:2]BSC
product: CC/C([OH:1])=[CH:2]/BSC
bonds: broken C2–H3; formed O1–H3
reaction energy: +3 ± 1 kcal/mol
barrier: 54 ± 1 kcal/mol

reactant: CCC(=[O:1])[CH2:2]BSC
product: CC/C([OH:1])=[CH:2]\BSC
bonds: broken C2–H3; formed O1–H3
reaction energy: +4 ± 1 kcal/mol
barrier: 59 ± 1 kcal/mol

reactant: CSBCC([CH2:1]C)=[O:2]
product: CSBC/C(=[CH:1]/C)[OH:2]
bonds: broken C1–H3; formed O2–H3
reaction energy: +12 ± 1 kcal/mol
barrier: 73 ± 1 kcal/mol

reactant: CC[C:1](C[BH:3]SC)=[O:2]
product: CC[C:1]1([OH:2])C[B:3]1SC
bonds: broken B3–H4; formed C1–B3, O2–H4
reaction energy: +31 ± 1 kcal/mol
barrier: 78 ± 1 kcal/mol


reactant: CC[C@@:1]1(C(C)C)[CH2:2][CH2:3][C@H:4]1C
product: CC[C:1](C(C)C)=[CH2:2].C[CH:4]=[CH2:3]
bonds: broken C1–C4, C2–C3
reaction energy: +18 ± 1 kcal/mol
barrier: 65 ± 2 kcal/mol